Hydrogen shift, calculated barrier and reaction energy (gas phase, no zero-point energy; closed-shell steps only; machine-learned potential, ±0.5 kcal/mol)

(barrier, reaction energy; kcal/mol)
CC1=CNCC1Cl → C[C@@H]1C=[NH+][CH-][C@@H]1Cl: 56.2, +29.7
C=C1C=NCNN1 → C=C1[CH-]N=CN[NH2+]1: 71.1, +53.6
COC[S+]=C=NCc1ccc(F)cc1 → C[OH+]CS[C]/N=C\c1ccc(F)cc1: 52.6, +45.2
CCC1NCCO1 → CCC1[NH2+]C[CH-]O1: 83.7, +73.8
CC1(C)COCCN1 → CC1(C)CO[CH-]C[NH2+]1: 82.8, +70.8
CN1C=C2NC2(C)CO1 → CN1C=C2[NH2+]C2(C)[CH-]O1: 62.3, +52.5
CC1(O)CCNN1 → CC1(O)[CH-]C[NH2+]N1: 79.7, +72.9
CN1OCCC1=S → CN1[OH+]CC=C1[S-]: 72.9, +64.6
CC1(Cl)CCNN1 → CC1(Cl)C[CH-]N[NH2+]1: 82.7, +77.3
CC1=NCNC2=CC21C → CC1=[NH+]C[N-]C2=CC21C: 62.2, +22.1